Computed reactions and their energies (gas phase, no zero-point energy; reactants and products apart)

C/C(N=[CH2:2])=[CH:3]/S.COSC(O)[PH2:1]>>COS[C@@H](O)[PH:1][C@@H:3](S)/C(C)=N\[CH3:2]
broken P1–H4; formed P1–C3, H4–C2
reaction energy -25.1 ± 0.8 kcal/mol

C/C(N=[CH2:2])=[CH:3]/S.COSC(P)[OH:1]>>COSC(P)[O:1][CH2:2]/N=C(/C)[CH2:3]S
broken O1–H4; formed O1–C2, H4–C3
reaction energy -17.1 ± 0.9 kcal/mol


CS(=O)(=O)[CH:2]1C=C(CC#N)[CH2:1]1>>CS(=O)(=O)/[CH:2]=C\C(CC#N)=[CH2:1]
broken C1–C2
reaction energy -2.4 ± 0.8 kcal/mol

N#CCC1=CC(S(=O)([CH3:1])=[O:2])C1>>N#CCC1=CC(S(=O)(=[CH2:1])[OH:2])C1
broken C1–H3; formed O2–H3
reaction energy 45.8 ± 0.8 kcal/mol

CS(=O)([CH:1]1C=C(CC#N)C1)=[O:2]>>CS(=O)(=[C:1]1C=C(CC#N)C1)[OH:2]
broken C1–H3; formed O2–H3
reaction energy 49.5 ± 0.8 kcal/mol


CC(C)(C)C1=C[CH2:2][CH2:1]1>>CC(C)(C)C(C=[CH2:2])=[CH2:1]
broken C1–C2
reaction energy -5.0 ± 0.3 kcal/mol

CC(C)(C)[C:2]1=[CH:1][CH2:4][CH2:3]1>>CC(C)(C)[C:2]#[CH:1].[CH2:3]=[CH2:4]
broken C1–C4, C2–C3
reaction energy 32.5 ± 0.3 kcal/mol

CC(C)([C:2]1=[CH:1]CC1)[CH3:3]>>CC1(C)[C:2]2(CC[CH2:1]2)[CH2:3]1
broken C3–H4; formed C1–H4, C2–C3
reaction energy 5.9 ± 0.3 kcal/mol


CC(C)C1=C[CH:2](P(C)C)[CH2:1]1>>CC(C)C(/C=[CH:2]\P(C)C)=[CH2:1]
broken C1–C2
reaction energy -5.0 ± 0.7 kcal/mol

CC(C)[C:1]1=C[CH:2]([P:3](C)[CH3:4])C1>>CC(C)[CH:1]1C=[CH:2]C1.C[P:3]=[CH2:4]
broken C2–P3, C4–H5; formed C1–H5
reaction energy 34.2 ± 0.7 kcal/mol

CC(C)C1=C[CH:2]([P:3](C)C)[CH2:1]1>>CC(C)C1=C[CH:2]=[CH:1]1.C[PH:3]C
broken C1–H4, C2–P3; formed P3–H4
reaction energy 64.8 ± 0.7 kcal/mol


CCC(C(=O)[O-:2])=[NH2+:1]>>CCC(C(=O)[OH:2])=[NH:1]
broken N1–H3; formed O2–H3
reaction energy -14.8 ± 0.5 kcal/mol

C[CH2:1]C(=[NH2+])C(=O)[O-:2]>>C/[CH:1]=C(\N)C(=O)[OH:2]
broken C1–H3; formed O2–H3
reaction energy -15.1 ± 0.5 kcal/mol

C[CH2:1]C(=[NH2+])C([O-])=[O:2]>>C/[CH:1]=C(/N)C(=O)[OH:2]
broken C1–H3; formed O2–H3
reaction energy -10.9 ± 0.5 kcal/mol

[NH2+]=[C:2](C[CH3:1])C([O-])=[O:3]>>N[C:2]1(C(=O)[OH:3])C[CH2:1]1
broken C1–H4; formed C1–C2, O3–H4
reaction energy -3.8 ± 0.5 kcal/mol


C#C[CH:2]1C=C[CH2:1]1>>C#C/[CH:2]=C/C=[CH2:1]
broken C1–C2
reaction energy -14.6 ± 0.2 kcal/mol

C#C[CH:2]1C=C[CH2:1]1>>C#C/[CH:2]=C\C=[CH2:1]
broken C1–C2
reaction energy -14.8 ± 0.2 kcal/mol


C=C(CN)C[CH:1]([OH:2])[Cl:3]>>C=C(CN)C[CH:1]=[O:2].[ClH:3]
broken C1–Cl3, O2–H4; formed Cl3–H4
reaction energy 11.6 ± 0.6 kcal/mol

NCC(=[CH2:1])[CH2:2][CH:3](Cl)[OH:4]>>Cl[CH:3]=[O:4].NCC([CH3:1])=[CH2:2]
broken C2–C3, O4–H5; formed C1–H5
reaction energy 12.1 ± 0.6 kcal/mol

C=C(CN)[CH2:1][CH:2](O)[Cl:3]>>C=C(CN)/[CH:1]=[CH:2]/O.[ClH:3]
broken C1–H4, C2–Cl3; formed Cl3–H4
reaction energy 16.7 ± 0.6 kcal/mol

C=C(CN)[CH2:1][CH:2](Cl)[OH:3]>>C=C(CN)/[CH:1]=[CH:2]/Cl.[OH2:3]
broken C1–H4, C2–O3; formed O3–H4
reaction energy 14.5 ± 0.6 kcal/mol

NC[C:2](CC(Cl)[OH:3])=[CH2:1]>>NC[C@@H:2]1C[C@@H](Cl)[O:3][CH2:1]1
broken O3–H4; formed C1–O3, C2–H4
reaction energy -8.5 ± 0.6 kcal/mol

C=[C:1](CC(O)Cl)[CH2:2][NH2:3]>>C=[CH:1]CC(O)Cl.[CH2:2]=[NH:3]
broken C1–C2, N3–H4; formed C1–H4
reaction energy 23.4 ± 0.6 kcal/mol


CNC[C:1](OC[BH-:3]1C[SH+:4]1)=[NH:2]>>CNC[CH:1]1OC[B:3](C[SH:4])[NH:2]1
broken B3–S4, B3–H5; formed C1–H5, N2–B3
reaction energy -37.7 ± 0.7 kcal/mol

CNCC(=N)OC[BH-:1]1[CH2:2][SH+:3]1>>CNCC(=N)OC[B:1]([CH3:2])[SH:3]
broken B1–H4, C2–S3; formed C2–H4
reaction energy -29.8 ± 0.7 kcal/mol

CNC[C:1](=[NH:2])[O:3]C[BH-]1C[SH+]1>>C1[SH+][BH-]1C[OH:3].CNC[C:1]#[N:2]
broken C1–O3, N2–H4; formed O3–H4
reaction energy 10.7 ± 0.7 kcal/mol

CNC[C:1](OC[BH-]1C[SH+:3]1)=[NH:2]>>CNC[CH:1]1OC[BH-]2C[S+:3]2[NH:2]1
broken S3–H4; formed C1–H4, N2–S3
reaction energy 3.7 ± 0.7 kcal/mol

CN[CH2:1][C:2](=N)[O:3]C[BH-]1C[SH+]1>>C1[SH+][BH-]1C[OH:3].CN[CH:1]=[C:2]=N
broken C1–H4, C2–O3; formed O3–H4
reaction energy 39.2 ± 0.7 kcal/mol

CNC[C:1](=N)[O:2][CH2:3][BH-]1C[SH+]1>>C1[SH+][BH-]1[CH:3]=[O:2].CNC[CH:1]=N
broken C1–O2, C3–H4; formed C1–H4
reaction energy 20.1 ± 0.7 kcal/mol